Lowest calculated barriers found (electronic energies, gas phase; reactants and products apart; closed-shell steps only)

From C/C=N/[C@]1(C=C=O)CC[C@@H]1C

| product | barrier (kcal/mol) | reaction energy (kcal/mol) |
|---|---|---|
| C=CCC/C(C=C=O)=N/CC | 46.3 ± 0.8 | -4.2 ± 0.8 |
| C/C=N/[C@]12CC[C@@H]1CC(=O)C2 | 90.3 ± 0.8 | -0.3 ± 0.8 |

From CP1[C@H]2C=N[C@@H]1C2

| product | barrier (kcal/mol) | reaction energy (kcal/mol) |
|---|---|---|
| CP1C2CC=CN21 | 28.6 ± 2.1 | -8.9 ± 0.5 |
| CP1[C@H]2N=CC[C@H]21 | 28.9 ± 2.1 | -12.9 ± 0.5 |
| C=PC1CC=NC1 | 46.5 ± 0.5 | -6.7 ± 0.5 |

From S=C1S[C@@H]2C[C@@H](C2)S1

| product | barrier (kcal/mol) | reaction energy (kcal/mol) |
|---|---|---|
| S=C(S)SC1C=CC1 | 67.8 ± 0.6 | 20.9 ± 0.6 |
| S=C1S[C@@H]2CC[C@@H]2S1 | 89.4 ± 0.6 | -5.3 ± 0.6 |
| S[C@]12S[C@@H]3C[C@H](S1)[C@@H]32 | 91.0 ± 0.6 | 24.5 ± 0.6 |

From CC1(F)CNP1.NC(F)N=C=O

| product | barrier (kcal/mol) | reaction energy (kcal/mol) |
|---|---|---|
| C[C@]1(F)CNP1O/C=N/[C@@H](N)F | 36.2 ± 0.8 | -20.6 ± 0.8 |

From C=C/C(=C\N)CCO

| product | barrier (kcal/mol) | reaction energy (kcal/mol) |
|---|---|---|
| C/C=C(\C=N)CCO | 32.2 ± 0.6 | -4.8 ± 0.6 |
| CC1OCC/C1=C/N | 57.5 ± 0.6 | -9.0 ± 0.6 |
| C/C=C(/C=N)CCO | 66.0 ± 0.6 | -4.8 ± 0.6 |
| C/C=C1\CCOC1N | 68.6 ± 0.6 | -11.2 ± 0.6 |
| NC=C1CCOCC1 | 68.9 ± 0.6 | -9.8 ± 0.6 |

From C=CON(C)O.CN/C=C/ON

| product | barrier (kcal/mol) | reaction energy (kcal/mol) |
|---|---|---|
| C/N=C\[C@H](ON)[C@@H](C)ON(C)O | 31.0 ± 0.8 | -29.1 ± 0.8 |
| C/N=C\[C@H](ON)[C@H](C)ON(C)O | 31.4 ± 0.8 | -29.8 ± 0.8 |

From C#CC(C)(F)CCCl

| product | barrier (kcal/mol) | reaction energy (kcal/mol) |
|---|---|---|
| C#CC(=C)CCCl.F | 58.5 ± 0.6 | 12.3 ± 0.6 |
| C=C=C(C)F.C=CCl | 60.4 ± 0.6 | 28.2 ± 0.6 |
| C#C/C(C)=C\CCl.F | 60.9 ± 0.6 | 10.3 ± 0.6 |
| C#C/C(C)=C/CCl.F | 62.4 ± 0.6 | 12.2 ± 0.6 |
| C#CC(C)(F)C=C.Cl | 63.1 ± 0.6 | 20.8 ± 0.6 |
| CC(=C=CF)CCCl | 65.2 ± 0.6 | 2.8 ± 0.6 |

From CC(CNO)CC(=N)F

| product | barrier (kcal/mol) | reaction energy (kcal/mol) |
|---|---|---|
| CC1C[NH+]([O-])C(N)(F)C1 | 30.2 ± 0.6 | 9.8 ± 0.6 |
| CC(C[NH2+][O-])CC(=N)F | 35.5 ± 0.6 | 18.3 ± 0.6 |
| CC(C=N)CC(=N)F.O | 63.6 ± 0.6 | -25.0 ± 0.6 |
| C=C(N)F.C=CCNO | 69.4 ± 0.7 | 36.0 ± 0.6 |

From C1=CNNCN1.C=C(C#N)CCl

| product | barrier (kcal/mol) | reaction energy (kcal/mol) |
|---|---|---|
| N#C[C@H](CCl)C[C@H]1C=NNCN1 | 35.5 ± 0.9 | -33.0 ± 0.8 |
| C=C(CCl)C(=N)C1C=NNCN1 | 39.0 ± 0.8 | -14.1 ± 0.8 |
| N#CC(CCl)CN1CNC=CN1 | 71.1 ± 0.8 | -20.0 ± 0.9 |

From C=C(F)C(C)NCC

| product | barrier (kcal/mol) | reaction energy (kcal/mol) |
|---|---|---|
| C/C=C(\C)F.CC=N | 49.0 ± 0.6 | 10.0 ± 0.6 |
| C=C.C=C(F)C(C)N | 72.8 ± 0.6 | 19.5 ± 0.6 |
| CCN1[C@H](C)[C@@]1(C)F | 73.5 ± 0.6 | 3.9 ± 0.6 |
| C#CC(C)NCC.F | 74.4 ± 0.6 | 26.7 ± 0.6 |
| C=C=C(C)NCC.F | 77.2 ± 0.6 | 21.9 ± 0.6 |
| C/C=N/CC.C=CF | 85.3 ± 0.6 | 18.9 ± 0.6 |
| C.C=NC(C)C(=C)F | 88.4 ± 2.1 | 16.3 ± 0.6 |

From C=C(N)N/N=C\OC

| product | barrier (kcal/mol) | reaction energy (kcal/mol) |
|---|---|---|
| CO/C=N\N=C(\C)N | 49.0 ± 0.6 | -14.0 ± 0.6 |
| C=C([NH3+])[N-]/N=C\OC | 50.0 ± 0.6 | 38.0 ± 0.6 |
| COC1CC(N)=[NH+][N-]1 | 50.7 ± 0.6 | 13.4 ± 0.6 |
| CO/C=N\NC(C)=N | 57.1 ± 0.6 | -8.7 ± 0.6 |
| COC1CC(=N)NN1 | 65.5 ± 0.6 | -9.6 ± 0.6 |

From N[C@H]1CNC[C@@H](O)S1

| product | barrier (kcal/mol) | reaction energy (kcal/mol) |
|---|---|---|
| N=CCNCC(O)S | 46.3 ± 0.6 | 17.6 ± 0.6 |
| NC(S)CNCC=O | 59.6 ± 0.6 | 16.2 ± 0.6 |